Calculated reactions, lowest barriers found (electronic energies, gas phase; closed-shell steps only; ±0.8 kcal/mol)

NC[C@H]1C(=O)NC(=O)[C@H]1c1ccco1
* NC[C@H]1C(=O)N=C(O)[C@H]1c1ccco1, barrier 55.5 kcal/mol, ΔE = +17.0 kcal/mol  ([1,3] hydrogen shift)
* NCCC(C(=O)N=C=O)c1ccco1, barrier 108.2 kcal/mol, ΔE = +20.0 kcal/mol


N#CC[C@H]1C(=O)NC(=O)[C@H]1O
* N#CC[C@H]1C(=O)N[C@@]2(O)O[C@@H]12, barrier 50.1 kcal/mol, ΔE = +29.5 kcal/mol
* N#CC[C@H]1C(O)=NC(=O)[C@H]1O, barrier 55.8 kcal/mol, ΔE = +16.3 kcal/mol  ([1,3] hydrogen shift)
* N#CC[C@H]1C(=O)N=C(O)[C@H]1O, barrier 57.3 kcal/mol, ΔE = +16.9 kcal/mol  ([1,3] hydrogen shift)
* N#CCC(=C=O)C(O)C(N)=O, barrier 80.2 kcal/mol, ΔE = +29.4 kcal/mol
* N#CCC(C(N)=O)C(O)=C=O, barrier 86.8 kcal/mol, ΔE = +38.6 kcal/mol
* N#CCCC(=O)NC(=O)C=O, barrier 100.7 kcal/mol, ΔE = +17.6 kcal/mol
* N#CCCC(O)C(=O)N=C=O, barrier 110.8 kcal/mol, ΔE = +15.1 kcal/mol


O=C[C@H]1C(=O)NC(=O)[C@@H]1Br
* O=C[C@H]1C(O)=NC(=O)[C@@H]1Br, barrier 55.8 kcal/mol, ΔE = +17.1 kcal/mol  ([1,3] hydrogen shift)
* O=C=NC(=O)C(C=O)CBr, barrier 111.2 kcal/mol, ΔE = +17.6 kcal/mol


CS[C@H]1C(=O)NC(=O)[C@@H]1[Si](C)(C)C
* CS[C@H]1C(=O)N=C(O)[C@@H]1[Si](C)(C)C, barrier 53.3 kcal/mol, ΔE = +16.6 kcal/mol  ([1,3] hydrogen shift)